Isomers, calculated energies in eV (gas phase, electronic energies; best shapes found; ±0.02 eV)

Cc1ncc(F)[nH]1  0.00
CC1=NCC(F)=N1  0.19
CC1(F)N=CC=N1  0.51
CC1=NC(F)C=N1  0.58
C=C1N=CC(F)N1  0.68
[C-]#[N+]/C(C)=N\CF  1.50

C=C(CNC)C(=N)F  0.00
C=[NH+]C/C(C)=C(\[NH-])F  1.75
C[NH+]1CC(=C([NH-])F)C1  2.40